Isomers by computed energy, kJ/mol (gas phase, no zero-point energy; best shapes found; from a machine-learned potential)

isomer,energy
N/C=C1/SC(=S)CC1O,0
N=C/C(S)=C\CC(=O)S,29 ± 3
N=C/C(S)=C\CC(O)=S,34 ± 3
N/C=C(/S)C1CC(=S)O1,75 ± 3
CC(=S)O/C=C(\S)C=N,83 ± 3
NCC(=S)C1CC(=S)O1,97 ± 3
[NH2+]=C/C(S)=C/CC([O-])=S,148 ± 3

---

isomer,energy
C=C(C)C(CC)CO,0
CCC1COC1(C)C,18 ± 1
CC[C-]1C[OH+]C1(C)C,389 ± 1

---

isomer,energy
N[C@H](CF)C(=O)[C@@H](O)S,0
NC(CF)C(O)(O)C=S,6 ± 3
N[C@H](CF)[C@@]1(O)O[C@H]1S,75 ± 3

---

isomer,energy
CC1C(=O)CC(C#N)=CN1S,0
C[C@@H]1C2=C(C2)[C@H](N=C=O)N1S,272 ± 3
C[C@H]1N(S)C=C2C[C@@]21OC#N,325 ± 3

---

isomer,energy
C/C(=C\COC=O)C(C)Cl,0
C[C@H](Cl)[C@@H]1C=CO[C@H]1CO,34 ± 3
C/C(Cl)=C1/CCOC1CO,42 ± 3
CC(Cl)/C(=C/CO)CC=O,49 ± 3
CC(Cl)C(/C=C\O)=C/CO,81 ± 3

---

isomer,energy
C=C(Cl)C#CC,0
C=C=CC(=C)Cl,2 ± 2
C=C=C=C(C)Cl,36 ± 2